Calculated reactions, lowest barriers found (gas phase, no zero-point energy; products apart)

reaction, barrier, reaction energy (kcal/mol)
Cc1ccc(CC(=O)/C=C\O)cc1>>Cc1ccc(C/C(O)=C/C=O)cc1  4.4 ± 0.5  0.1 ± 0.5
Cc1ccc(CC(=O)/C=C\O)cc1>>CC1=C[C@@H]2OC=CC(=O)C[C@H]2C=C1  76.8 ± 0.5  33.2 ± 0.6
FC(F)(F)O[C@H]1[C@@H]2C=C[C@@H]21>>FC(F)(F)OC1C=CC=C1  28.6 ± 2.2  -42.7 ± 0.7
FC(F)(F)O[C@H]1[C@@H]2C=C[C@@H]21>>FC(F)(F)O/C=C1\C=CC1  64.3 ± 2.1  -17.9 ± 0.7
FC(F)(F)O[C@H]1[C@@H]2C=C[C@@H]21>>FC(F)(F)OC1=CCC=C1  64.9 ± 0.7  -47.6 ± 0.7
C[C@@H]1N[C@]1(O)C[SiH3]>>C=C(O)C(C)N[SiH3]  29.9 ± 0.5  -22.0 ± 0.5
C[C@@H]1N[C@]1(O)C[SiH3]>>CC(N)C(=O)C[SiH3]  39.4 ± 0.5  -22.6 ± 0.5
C[C@@H]1N[C@]1(O)C[SiH3]>>C[CH-]/[NH+]=C(/O)C[SiH3]  45.3 ± 0.5  27.9 ± 0.5
C[C@@H]1N[C@]1(O)C[SiH3]>>CCNC(=O)C[SiH3]  52.6 ± 0.5  -34.5 ± 0.5
C[C@@H]1N[C@]1(O)C[SiH3]>>CC1N=C1C[SiH3].O  63.0 ± 0.5  18.5 ± 0.5
C[C@@H]1N[C@]1(O)C[SiH3]>>C=CC(N)(O)C[SiH3]  70.5 ± 0.5  -9.9 ± 0.5